Calculated reactions (gas phase, no zero-point energy; relative to separate molecules; machine-learned potential)

NC[CH:1]=[C:2]=O.[O+](=[O:3])[O-:4]>>NC[CH:1]1[C:2](=O)[O:3]O[O:4]1
formed C1-O4, C2-O3
barrier 4.7 ± 0.6 kcal/mol

O=C=CC[NH2:1].[O+](=[O:2])[O-:3]>>O=C=CC[NH:1][O:2]O[OH:3]
broken N1-H4; formed N1-O2, H4-O3
barrier 20.9 ± 2.1 kcal/mol

* * *

CC(=C=O)C[C:1]#[CH:2].[O+](=[O:3])[O-:4]>>CC(=C=O)C[C:1]1=[CH:2][O:3]O[O:4]1
formed C1-O4, C2-O3
barrier 7.5 ± 0.5 kcal/mol

* * *

C[CH:1]=[C:2]=O.[O+](=[O:3])[O-:4]>>C[CH:1]1[C:2](=O)[O:4]O[O:3]1
formed C1-O3, C2-O4
barrier 4.7 ± 0.3 kcal/mol

O=C=C[CH3:1].[O+](=[O:2])[O-:3]>>O=C=C[CH2:1][O:2]O[OH:3]
broken C1-H4; formed C1-O2, H4-O3
barrier 17.4 ± 2.0 kcal/mol